[R]C1=CC(=O)C=CC1=O with hydroxyborane (addition): computed barriers against R (gas phase, no zero-point energy; relative to separate molecules; closed-shell steps only; lowest routes found; ±0.04 eV)

R = dimethylamino: BO.CN(C)C1=CC(=O)C=CC1=O → CN(C)C1=CC(=O)CC=C1OBO

| R | barrier (eV) | reaction energy (eV) |
|---|---|---|
| dimethylphosphino | 2.21 | -2.22 |
| formyl | 2.22 | -2.19 |
| dimethylamino | 1.94 | -2.12 |
| H | 2.32 | -2.15 |
| hydroxy | 2.39 | -2.08 |
| propargyl | 2.12 | -2.21 |
| carboxy | 1.98 | -2.30 |